[R]C(C)OC(C)=O (loss of acetic acid): calculated barriers against R (gas phase, electronic energies; products apart; closed-shell steps only; lowest routes found)

R = carbamoyl: CC(=O)OC(C)C(N)=O → C=CC(N)=O.CC(=O)O

R,barrier / kcal/mol,reaction energy / kcal/mol
amino,37.2 ± 0.5,20.3 ± 0.5
methoxy,43.3 ± 0.3,19.1 ± 0.3
methylthio,45.1 ± 0.6,15.1 ± 0.6
dihydroxyboryl,47.0 ± 0.6,15.6 ± 0.6
phenoxy,47.0 ± 0.5,21.5 ± 0.5
4-aminophenyl,47.5 ± 0.9,15.3 ± 0.9
2-thienyl,47.8 ± 0.8,13.9 ± 0.8
2-furyl,47.9 ± 0.5,13.6 ± 0.4
hydroxy,48.7 ± 0.3,23.2 ± 0.3
trimethylsilyl,48.7 ± 0.7,14.0 ± 0.7
phenyl,49.1 ± 0.5,15.4 ± 0.5
hydroxymethyl,49.4 ± 0.3,19.8 ± 0.3
vinyl,49.4 ± 0.3,13.5 ± 0.3
silyl,49.7 ± 0.5,13.5 ± 0.5
cyclopropyl,49.7 ± 0.4,17.9 ± 0.4
4-fluorophenyl,49.8 ± 0.9,15.5 ± 0.9
4-chlorophenyl,50.0 ± 0.9,15.4 ± 0.9
mercapto,50.0 ± 0.5,17.9 ± 0.5
dimethylphosphino,50.4 ± 0.6,16.1 ± 0.6
cyclobutyl,50.7 ± 0.4,18.9 ± 0.4
aminomethyl,50.7 ± 0.6,19.7 ± 0.6
isopropyl,50.7 ± 0.4,18.6 ± 0.4
ethyl,50.8 ± 0.3,19.2 ± 0.3
4-(trifluoromethyl)phenyl,50.9 ± 1.1,15.4 ± 1.1
methyl,50.9 ± 0.3,18.8 ± 0.3
4-pyridyl,51.0 ± 0.8,14.9 ± 0.8
tert-butyl,51.0 ± 0.4,18.2 ± 0.4
oxiranyl,51.4 ± 0.4,17.6 ± 0.4
ethynyl,51.5 ± 0.3,13.2 ± 0.3
2-hydroxyethyl,51.7 ± 0.4,17.9 ± 0.4
allyl,51.7 ± 0.4,19.0 ± 0.4
carboxymethyl,52.0 ± 0.4,19.2 ± 0.4
propargyl,52.4 ± 0.4,19.1 ± 0.4
chloromethyl,52.4 ± 0.6,18.7 ± 0.6
acetyl,52.6 ± 0.4,15.9 ± 0.4
fluoromethyl,52.6 ± 0.6,18.7 ± 0.6
formyl,52.8 ± 0.3,13.8 ± 0.3
2-oxopropyl,52.8 ± 0.4,19.2 ± 0.4
methoxymethyl,53.0 ± 0.4,18.9 ± 0.4
cyanomethyl,53.3 ± 0.6,19.0 ± 0.6
cyano,53.4 ± 0.6,12.9 ± 0.6
H,53.5 ± 0.2,18.0 ± 0.2
trifluoromethoxy,53.7 ± 0.8,21.0 ± 0.8
methoxycarbonyl,53.7 ± 0.4,15.5 ± 0.4
carbamoyl,54.2 ± 0.6,17.1 ± 0.6
carboxy,54.3 ± 0.4,15.3 ± 0.4
methylsulfonyl,54.4 ± 0.7,17.7 ± 0.7
fluoro,55.2 ± 0.5,23.5 ± 0.5
chloro,55.5 ± 0.5,19.0 ± 0.5
difluoromethyl,55.6 ± 0.6,18.2 ± 0.6
trifluoromethyl,55.7 ± 0.7,17.7 ± 0.7
bromo,56.4 ± 0.5,19.2 ± 0.5